Computed reactions, easiest found (gas phase, electronic energies; closed-shell steps only; ±0.6 kcal/mol)

Start: C=COC(=S)SNC
* CC1OC(=S)SN1C, Ea = 70.0 kcal/mol, ΔE -18.5 kcal/mol
* CN1CCOC(=S)S1, Ea = 99.5 kcal/mol, ΔE -7.1 kcal/mol